Computed reactions and their energies (gas phase, electronic energies; relative to separate molecules; products apart, ions in contact; closed-shell steps only)

Start: CO/C(C)=C(/O)S
1. COC(C)=C=S.O; ΔE = +17 ± 1 kcal/mol
2. COC(C)=C=O.S; ΔE = +22 ± 1 kcal/mol
3. C=C(OC)C(=O)S.[H][H]; ΔE = +14 ± 1 kcal/mol
4. COC(C)C(O)=S; ΔE = -15 ± 1 kcal/mol

* * *

Start: CN(C)CC[Se](C)=O
1. [CH2-][Se+](O)CCN(C)C; ΔE = +20 ± 1 kcal/mol
2. C[NH+](C)C/C=[Se](/C)[O-]; ΔE = +36 ± 1 kcal/mol
3. [CH2-][Se+](C)OCN(C)C; ΔE = +24 ± 1 kcal/mol

* * *

Start: CCCN1C(=O)SC1F
1. CCC/N=C\F.O=C=S; ΔE = +2 ± 1 kcal/mol
2. CCCN=C=O.FC=S; ΔE = +22 ± 1 kcal/mol
3. CCCN(C=S)C(=O)F; ΔE = -9 ± 1 kcal/mol
4. CC/C=N\C(F)SC=O; ΔE = +22 ± 1 kcal/mol
5. C[C@@H]1CN([C@@H](F)S)C1=O; ΔE = +10 ± 1 kcal/mol

* * *

Start: C1=NCSN=N1.OC1=NNCC1
1. O=C1CCNN1S1=NN=CNC1; ΔE = +4 ± 1 kcal/mol
2. C1=[NH+]CSN=N1.OC1=CCN[N-]1; ΔE = +28 ± 2 kcal/mol

* * *

Start: CC(=N)/C(O)=C(/C)O
1. CC(=O)/C(O)=C(/C)N; ΔE = -5 ± 1 kcal/mol
2. CC1=C(O)C(C)(O)N1; ΔE = +24 ± 1 kcal/mol
3. CC(=N)C(O)C(C)=O; ΔE = -4 ± 1 kcal/mol
4. CC(=O)[C@@H]1O[C@]1(C)N; ΔE = +11 ± 1 kcal/mol
5. CC(=N)C(=O)C(C)O; ΔE = -1 ± 1 kcal/mol
6. C.CC(=O)C(O)=C=N; ΔE = +33 ± 1 kcal/mol
7. C=C=C(O)C(C)=N.O; ΔE = +37 ± 1 kcal/mol
8. C.CC(=N)C(O)=C=O; ΔE = +32 ± 1 kcal/mol

* * *

Start: CO[C@@H](C)[C@@H]1CN=CO1
1. CO[C@@H](C)[C@@H]1CN1C=O; ΔE = +17 ± 1 kcal/mol
2. COC(C)C/C=N\C=O; ΔE = +6 ± 1 kcal/mol
3. CO/C(C)=C/C/N=C\O; ΔE = +13 ± 1 kcal/mol
4. [C-]#[N+]C[C@H](O)[C@H](C)OC; ΔE = +17 ± 1 kcal/mol
5. COC(C)/C=C\NC=O; ΔE = -4 ± 1 kcal/mol

* * *

Start: CC(C)/C(=C/S)C(C)N
1. C.CC(C)/C(C=S)=C/N; ΔE = +3 ± 1 kcal/mol
2. C[C@@H](N)[C@@]1(CS)C[C@@H]1C; ΔE = +8 ± 1 kcal/mol
3. CC(C)[C@@]1(CS)C[C@@H]1N; ΔE = +8 ± 1 kcal/mol

* * *

Start: C/C=C(/C)C1CO1
1. C=C/C(C)=C\CO; ΔE = -13 ± 1 kcal/mol
2. C/C=C(/C)C(C)=O; ΔE = -29 ± 1 kcal/mol
3. C/C=C1/CC1CO; ΔE = +5 ± 1 kcal/mol

* * *

Start: CC[C@@H](F)[C@@H](C)C#CN
1. C/C=C\F.CC=C=CN; ΔE = +25 ± 1 kcal/mol
2. CC[C@@H](F)[C@@H](C)C=C=N; ΔE = -11 ± 1 kcal/mol

* * *

Start: C=C1CC=NCC1CCl
1. C=C1CC=NCC1=C.Cl; ΔE = +17 ± 1 kcal/mol
2. C=NC1CC(=CCCl)C1; ΔE = +26 ± 1 kcal/mol
3. C=NCCC(=C)/C=C/Cl; ΔE = +21 ± 1 kcal/mol
4. C=NCCC(=C)/C=C\Cl; ΔE = +23 ± 1 kcal/mol
5. ClC[C@@H]1CN=C[C@H]2C[C@@H]12; ΔE = +5 ± 1 kcal/mol

* * *

Start: C#CN(C)C#CCC
1. C=[C-][N+](C)=C=C=CC; ΔE = +29 ± 2 kcal/mol
2. CCC1=C=[N+](C)[C-]=C1; ΔE = +20 ± 2 kcal/mol
3. CCC#CN1C=C1C; ΔE = +22 ± 1 kcal/mol

* * *

Start: COCC[Se](C)=O
1. [CH2-][Se+](O)CCOC; ΔE = +20 ± 1 kcal/mol
2. COC[CH-][Se+](C)O; ΔE = +20 ± 1 kcal/mol